Computed reactions, easiest found (gas phase, no zero-point energy; reactants and products apart; ±3 kJ/mol)

CC(=O)O[SiH2]Cl.O

| product | reaction energy (kJ/mol) | barrier (kJ/mol) | kind |
|---|---|---|---|
| CC(=O)O[SiH](O)Cl.[H][H] | -101 | 128 |  |
| CC(=O)O.O[SiH2]Cl | -9 | 179 |  |
| C.O=C(O)O[SiH2]Cl | -15 | 345 |  |

Cl.FC(F)(F)[SiH2]Cl

| product | reaction energy (kJ/mol) | barrier (kJ/mol) | kind |
|---|---|---|---|
| FC(F)(F)[SiH](Cl)Cl.[H][H] | -78 | 158 |  |
| F.FC(F)[SiH](Cl)Cl | -128 | 174 |  |

Cl[SiH2]Br.c1ccncc1

| product | reaction energy (kJ/mol) | barrier (kJ/mol) | kind |
|---|---|---|---|
| Cl[Si@@H](Br)[C@@H]1C=CCN=C1 | -5 | 158 | addition |
| Cl[Si@@H](Br)[C@@H]1C=CCC=N1 | -5 | 165 | addition |
| Cl[Si@@H](Br)[C@H]1C=CCC=N1 | -5 | 166 | addition |
| Cl[SiH](Br)N1C=CCC=C1 | -68 | 196 | addition |
| Cl[SiH](Br)C1C=CNC=C1 | -14 | 230 | addition |
| Cl[SiH2][C@@H]1C=CC=N[C@@H]1Br | 141 | 242 |  |
| Cl[SiH2][C@@H]1C=CN=C[C@@H]1Br | 148 | 269 |  |
| Cl[SiH](Br)c1cccnc1.[H][H] | 9 | 305 |  |